Easiest reactions found, calculated (gas phase, no zero-point energy; relative to separate molecules; products apart, ions in contact; closed-shell steps only; machine-learned potential)

{
  "reactant": "ClCC1CCNN1",
  "reactions_kcal_mol": [
    {
      "product": "C=C1CCNN1.Cl",
      "barrier": 64.5,
      "reaction_energy": 14.8,
      "error": 0.5,
      "type": "loss of hydrogen chloride"
    },
    {
      "product": "Cl[CH-]C1CCN[NH2+]1",
      "barrier": 68.9,
      "reaction_energy": 61.7,
      "error": 0.5,
      "type": "[1,3] hydrogen shift"
    },
    {
      "product": "ClC1CCCNN1",
      "barrier": 75.7,
      "reaction_energy": -2.7,
      "error": 0.5
    },
    {
      "product": "C=NNC(C)CCl",
      "barrier": 113.0,
      "reaction_energy": 5.9,
      "error": 0.5
    }
  ]
}

{
  "reactant": "C=CC1(N)CO1.O=S1NC=NO1",
  "reactions_kcal_mol": [
    {
      "product": "CC(N1C=NOS1=O)C1(N)CO1",
      "barrier": 47.3,
      "reaction_energy": -24.0,
      "error": 0.8,
      "type": "addition"
    },
    {
      "product": "NC1(C2CC3[N-]O[S+](N3)O2)CO1",
      "barrier": 54.6,
      "reaction_energy": 36.5,
      "error": 0.9,
      "type": "[4+2] cycloaddition"
    }
  ]
}

{
  "reactant": "C=C[C@]1(C)SC(=C)C[C@@H]1NO",
  "reactions_kcal_mol": [
    {
      "product": "C=C[C@]1(C)SC(=C)C[C@@H]1[NH2+][O-]",
      "barrier": 48.0,
      "reaction_energy": 19.6,
      "error": 0.8,
      "type": "[1,2] hydrogen shift"
    },
    {
      "product": "C[C@]12CCCC(=C[C@@H]1NO)S2",
      "barrier": 71.4,
      "reaction_energy": 16.8,
      "error": 0.8
    },
    {
      "product": "C=CC1(C)[S+]=C(C)CC1=N.[OH-]",
      "barrier": 83.2,
      "reaction_energy": 44.2,
      "error": 2.1,
      "type": "loss of hydroxide"
    },
    {
      "product": "C=CC1(C)CCC(=C)S1.N=O",
      "barrier": 109.0,
      "reaction_energy": 29.1,
      "error": 0.9
    }
  ]
}

{
  "reactant": "CC(C)=C(C)CCCN",
  "reactions_kcal_mol": [
    {
      "product": "C=C(C)C(C)C.C=CN",
      "barrier": 56.7,
      "reaction_energy": 18.8,
      "error": 2.1
    },
    {
      "product": "C[C@H]1CC[C@H](N)C1(C)C",
      "barrier": 100.2,
      "reaction_energy": -17.3,
      "error": 0.8
    }
  ]
}

{
  "reactant": "CN1SOCC1C(=O)Cl",
  "reactions_kcal_mol": [
    {
      "product": "CN1SOCC1Cl.[C-]#[O+]",
      "barrier": 43.3,
      "reaction_energy": 7.7,
      "error": 0.6,
      "type": "loss of carbon monoxide"
    },
    {
      "product": "CN1SOCC1=C=O.Cl",
      "barrier": 45.7,
      "reaction_energy": 39.0,
      "error": 0.6,
      "type": "loss of hydrogen chloride"
    }
  ]
}

{
  "reactant": "C#CC(=S)C=C(C)C",
  "reactions_kcal_mol": [
    {
      "product": "C=C(C)/C=C1/SC1=C",
      "barrier": 54.5,
      "reaction_energy": -1.7,
      "error": 0.6
    },
    {
      "product": "CC1=CC2=C(CC1)S2",
      "barrier": 69.6,
      "reaction_energy": 7.6,
      "error": 0.6
    },
    {
      "product": "C=C1CC(C)=CC1=S",
      "barrier": 75.8,
      "reaction_energy": -40.5,
      "error": 2.1
    }
  ]
}